Calculated relative energies of isomers, kJ/mol (gas phase, no zero-point energy; best shapes found; ±3 kJ/mol)

CC(C)=C(C)C[SiH3] < C=C(C)C(C)(C)[SiH3] < CC1(C)[SiH2]C1(C)C
0, 16, 61

CC[C@H]1CNC(=N)[C@@H]1CC < CC[C@H]1CNC(=N)[C@H]1CC < C=C(CC)C(CC)C(=N)N
0, 6, 46